Lowest calculated barriers found (gas phase, no zero-point energy; reactants and products apart; closed-shell steps only)

product, reaction energy, barrier (eV)

# NCC(N)(F)C=O
F.N=C(C=O)CN	0.48 ± 0.02	1.86 ± 0.02  (loss of hydrogen fluoride)
C=N.N/C(F)=C\O	1.48 ± 0.02	1.99 ± 0.02
F.NCC(N)=C=O	1.02 ± 0.02	2.05 ± 0.02  (loss of hydrogen fluoride)
N[C@@]1(F)CN[C@H]1O	0.32 ± 0.02	2.14 ± 0.02
F.N/C=C(/N)C=O	0.27 ± 0.02	3.18 ± 0.02  (loss of hydrogen fluoride)
N=C(F)CN.[C-]#[O+].[H][H]	1.13 ± 0.02	3.33 ± 0.02

# C=C(F)N(O)S
C/C(F)=[N+](/O)[S-]	-0.36 ± 0.02	1.28 ± 0.02  ([1,4] hydrogen shift)
C/C(F)=[N+](\[O-])S	-0.03 ± 0.02	1.43 ± 0.02  ([1,4] hydrogen shift)
C=C(F)N=S.O	-0.63 ± 0.09	1.73 ± 0.02  (loss of water)
CC1(F)ON1S	-0.31 ± 0.02	2.83 ± 0.02
C=C(S)N(O)F	1.14 ± 0.02	3.88 ± 0.02

# CC(=O)Cl.CS
CSC(C)=O.Cl	-0.32 ± 0.02	1.05 ± 0.02
CSC(C)(O)Cl	-0.24 ± 0.02	1.71 ± 0.02  (addition)
CC(=O)CS.Cl	0.02 ± 0.02	2.52 ± 0.02

# CC#CC1N=CCCO1
C=C/N=C/C#CC.C=O	1.27 ± 0.03	2.14 ± 0.03  (retro-[4+2] cycloaddition)
CC=C=C/N=C\CC=O	0.25 ± 0.03	2.33 ± 0.03
C#CC.C1=CN=COC1	0.74 ± 0.03	2.43 ± 0.03
C=C/C=N\C(O)C#CC	0.56 ± 0.03	2.99 ± 0.03
CC#C/C=N\CCC=O	0.07 ± 0.03	3.23 ± 0.03

# N=CC(O)Br
Br.N=CC=O	0.69 ± 0.02	1.61 ± 0.02  (loss of hydrogen bromide)
O/C=C\NBr	1.09 ± 0.02	1.98 ± 0.09  ([1,3] shift of a group)
N/C=C(/O)Br	0.27 ± 0.02	3.02 ± 0.02  ([1,3] hydrogen shift)
C#N.OCBr	0.58 ± 0.02	4.63 ± 0.02  (loss of hydrogen cyanide)

# O=C1OSS1.OBOC=S
OB(OC=S)OC1OSS1	-1.09 ± 0.03	1.40 ± 0.03  (addition)

# CC1CCC(C=O)(C=O)O1
CC(=O)CC/C(C=O)=C\O	-0.55 ± 0.02	2.60 ± 0.02
C=O.CC1CCC(=C=O)O1	1.77 ± 0.02	2.83 ± 0.02  (loss of formaldehyde)
C=CCCC(O)(C=O)C=O	0.46 ± 0.02	2.89 ± 0.02
O=C[C@@]12CC[C@@H](C[C@@H]1O)O2	-0.19 ± 0.02	3.59 ± 0.02
CC(O)CC=C(C=O)C=O	0.28 ± 0.02	3.86 ± 0.02

# CCCC(=C=NSC)CO
C=S.CCCC(C#N)CO	-0.26 ± 0.03	1.21 ± 0.03
CCCC(C#N)(CO)SC	-1.48 ± 0.03	1.35 ± 0.09  ([1,3] shift of a group)
C=O.CCCC#CNSC	1.54 ± 0.03	2.09 ± 0.03  (loss of formaldehyde)
C=O.CCCC=C=NSC	0.90 ± 0.03	3.12 ± 0.03  (loss of formaldehyde)